Calculated reactions, lowest barriers found (gas phase, no zero-point energy; reactants and products apart; from a machine-learned potential)

reaction, barrier, reaction energy (kcal/mol)
C=N/C(=C/N)OC>>COC1=NCC1N,29.7 ± 0.5,-1.3 ± 0.5
C=N/C(=C/N)OC>>C=NC([C]N)OC,63.1 ± 0.5,+36.3 ± 0.5
C=N/C(=C/N)OC>>C=NC(C)(O)C=N,67.1 ± 0.5,-14.4 ± 0.5
C=N/C(=C/N)OC>>C/N=C(/C=N)OC,73.8 ± 0.5,-4.0 ± 0.5
CC1C=C(S)CC1>>CC1CCC(=S)C1,51.2 ± 0.5,-2.9 ± 0.5
CC1C=C(S)CC1>>CCC(C)C=C=S,73.9 ± 0.5,+18.2 ± 0.5
CC1C=C(S)CC1>>S[C@@H]1CC[C@H]2C[C@H]21,86.5 ± 0.5,+13.5 ± 0.5
C#CC(=C)N=O.C=C1CC1(N)O>>N[C@@]1(O)C[C@@]12C=C=C(N=O)CC2,28.0 ± 0.8,-34.5 ± 0.8
F[C@@H]1C[C@@H]2C[C@H]1NCS2>>C=N[C@@H]1C[C@H](S)C[C@H]1F,51.4 ± 0.6,+13.1 ± 0.6
F[C@@H]1C[C@@H]2C[C@H]1NCS2>>C1=C[C@H]2C[C@@H]1SCN2.F,61.4 ± 0.7,+17.4 ± 0.7
F[C@@H]1C[C@@H]2C[C@H]1NCS2>>F[C@@H]1C=CC[C@H]1NCS,71.0 ± 0.7,+16.4 ± 0.7
F[C@@H]1C[C@@H]2C[C@H]1NCS2>>F[C@@H]1CC=C[C@H]1NCS,77.2 ± 2.1,+18.0 ± 0.7
F[C@@H]1C[C@@H]2C[C@H]1NCS2>>NCS[C@H]1C=C[C@H](F)C1,77.3 ± 0.7,+13.2 ± 0.6
F[C@@H]1C[C@@H]2C[C@H]1NCS2>>NCSC1CC=C(F)C1,81.9 ± 0.6,+14.2 ± 0.6
F[C@@H]1C[C@@H]2C[C@H]1NCS2>>C1=C2CC(C1)SCN2.F,84.7 ± 0.6,+42.7 ± 0.7
F[C@@H]1C[C@@H]2C[C@H]1NCS2>>C[C@H]1C[C@@H](F)C=NCS1,100.3 ± 0.6,+12.4 ± 0.6
F[C@@H]1C[C@@H]2C[C@H]1NCS2>>FCCC1CC=NCS1,104.0 ± 0.6,+10.3 ± 0.6